Calculated reactions (gas phase, no zero-point energy; products apart; closed-shell steps only)

reactant: C=C(CO)C(C)([SH:1])[NH:2]C
product: C=C(CO)C(C)([S-:1])[NH2+:2]C
bonds: broken S1-H3; formed N2-H3
barrier: 120 ± 3 kJ/mol
reaction energy: 27 ± 3 kJ/mol

reactant: CNC(C)([C:2](CO)=[CH2:1])[SH:3]
product: CN[C@]1(C)[C@:2](CO)([CH3:1])[S:3]1
bonds: broken S3-H4; formed C1-H4, C2-S3
barrier: 238 ± 3 kJ/mol
reaction energy: -27 ± 3 kJ/mol

reactant: C[C:2](S)(C(CO)=[CH2:1])[NH:3][CH3:4]
product: C/[C:2](S)=C(\CO)[CH3:1].[NH:3]=[CH2:4]
bonds: broken C2-N3, C4-H5; formed C1-H5
barrier: 256 ± 3 kJ/mol
reaction energy: 63 ± 3 kJ/mol

reactant: C=[C:1](CO)[C:2](C)(NC)[SH:3]
product: C=[CH:1]CO.CN[C:2](C)=[S:3]
bonds: broken C1-C2, S3-H4; formed C1-H4
barrier: 287 ± 3 kJ/mol
reaction energy: 8 ± 3 kJ/mol

reactant: O/C=C1/C[NH:1][CH2:2][NH:3]1
product: O/C=C(/C[NH2:1])[N:3]=[CH2:2]
bonds: broken N1-C2, N3-H4; formed N1-H4
barrier: 246 ± 2 kJ/mol
reaction energy: 14 ± 2 kJ/mol

reactant: O/[CH:1]=C1/C[NH:2][CH2:3][NH:4]1
product: O[CH2:1]C(C[N:2]=[CH2:3])=[NH:4]
bonds: broken N2-H5, C3-N4; formed C1-H5
barrier: 250 ± 2 kJ/mol
reaction energy: 16 ± 2 kJ/mol

reactant: O/C=C1/C[NH:1][CH2:2][NH:3]1
product: O/C=C(/C[N:1]=[CH2:2])[NH2:3]
bonds: broken N1-H4, C2-N3; formed N3-H4
barrier: 274 ± 9 kJ/mol
reaction energy: 23 ± 2 kJ/mol

reactant: C(=C1\CNC[NH:2]1)/[OH:1]
product: C(C1=[N:2]CNC1)=[O:1].[H:3][H:4]
bonds: broken O1-H3, N2-H4; formed H3-H4
barrier: 285 ± 2 kJ/mol
reaction energy: 79 ± 2 kJ/mol

reactant: O=c1scc(CO)[cH:2]c1[CH:1]=O
product: O=C1SC=C(CO)[CH2:2]C1=[C:1]=O
bonds: broken C1-H3; formed C2-H3
barrier: 311 ± 3 kJ/mol
reaction energy: 44 ± 3 kJ/mol

reactant: NN[P:1]1CC[CH:2]1[NH2:3]
product: NN[PH:1]CC[CH:2]=[NH:3]
bonds: broken P1-C2, N3-H4; formed P1-H4
barrier: 177 ± 2 kJ/mol
reaction energy: 6 ± 2 kJ/mol

reactant: NN[P:1]1CC[CH:2]1N
product: NN[P-:1]CC[CH:2]=[NH2+]
bonds: broken P1-C2
barrier: 188 ± 9 kJ/mol
reaction energy: 164 ± 9 kJ/mol

reactant: NN[P:1]1C[CH2:2][CH:3]1N
product: NN[PH:1]C/[CH:2]=[CH:3]/N
bonds: broken P1-C3, C2-H4; formed P1-H4
barrier: 215 ± 2 kJ/mol
reaction energy: 3 ± 2 kJ/mol

reactant: N[CH:3]1CC[P:2]1N[NH2:1]
product: N[CH:3]1CC[P-:2]N[NH2+:1]1
bonds: broken P2-C3; formed N1-C3
barrier: 231 ± 2 kJ/mol
reaction energy: 113 ± 2 kJ/mol

reactant: NC1C[CH2:3][P:2]1[NH:1]N
product: NC(C[CH3:3])/[P:2]=[N:1]/N
bonds: broken N1-H4, P2-C3; formed C3-H4
barrier: 324 ± 2 kJ/mol
reaction energy: -5 ± 2 kJ/mol

reactant: NNP1C[CH2:1][CH:2]1[NH2:3]
product: NNP(C[CH3:1])[CH:2]=[NH:3]
bonds: broken C1-C2, N3-H4; formed C1-H4
barrier: 394 ± 2 kJ/mol
reaction energy: -10 ± 2 kJ/mol

reactant: C[C:2](CC[CH3:1])=[C:3]=C=C=O
product: C[CH:2]1CC[CH2:1][C:3]1=C=C=O
bonds: broken C1-H4; formed C1-C3, C2-H4
barrier: 225 ± 2 kJ/mol
reaction energy: -92 ± 2 kJ/mol

reactant: C[CH2:1]C[C:2](C)=C=C=[C:3]=O
product: C[C@@H:1]1C[C@@:2]1(C)C#C[CH:3]=O
bonds: broken C1-H4; formed C1-C2, C3-H4
barrier: 287 ± 2 kJ/mol
reaction energy: 12 ± 2 kJ/mol

reactant: CCCC([CH3:1])=[C:2]=C=[C:3]=[O:4]
product: CCCC(=[CH2:1])[C:2]1=C=[C:3]1[OH:4]
bonds: broken C1-H5; formed C2-C3, O4-H5
barrier: 311 ± 2 kJ/mol
reaction energy: 143 ± 2 kJ/mol

reactant: CSC1=CC=C2[CH2:1][CH:2]12
product: CSC1=[CH:2]C(=[CH2:1])C=C1
bonds: broken C1-C2
barrier: 13 ± 2 kJ/mol
reaction energy: -180 ± 2 kJ/mol

reactant: CSC1=CC=[C:1]2C[CH:2]12
product: CSC1=[C:2]2C[CH:1]2C=C1
bonds: broken C2-H3; formed C1-H3
barrier: 153 ± 2 kJ/mol
reaction energy: -6 ± 2 kJ/mol